Easiest calculated reactions found for CC(C)C[Si](C)(C)Cl, by partner (electronic energies, gas phase; reactants and products apart; closed-shell steps only; from a machine-learned potential, ±0.7 kcal/mol)

barrier and reaction energy in kcal/mol
boron trifluoride → CC(C)C[Si](C)(C)F.FB(F)Cl   26.1   6.6
water → CC(C)C[Si](C)(C)O.Cl   27.3   3.9
methylborane → CBC(C(C)C)[Si](C)(C)Cl.[H][H]   27.6   -1.3
hydroxylamine → CC(C)C.C[Si](C)(Cl)ON   40.5   -25.7
hydrogen chloride → CC(C)C.C[Si](C)(Cl)Cl   44.0   -26.8
methylamine → CC(C)C.CN[Si](C)(C)Cl   59.9   -17.5